Easiest reactions found, calculated (electronic energies, gas phase; relative to the pair in contact; products in contact; from a machine-learned potential)

Reactions of CCC#N.[Br-]

| product | reaction energy (eV) | barrier (eV) |
|---|---|---|
| CCBr.[C-]#N | +2.05 ± 0.02 | 2.36 ± 0.02 |
| CBr.[CH2-]C#N | +2.70 ± 0.02 | 4.00 ± 0.09 |